Computed reactions, easiest found (gas phase, no zero-point energy; products apart; from a machine-learned potential)

reactant: C=C=C(C)CC(=S)N(O)F
product: C=C=C(C)CC(F)(S)N=O
barrier: 14 ± 1 kcal/mol
reaction energy: -28 ± 1 kcal/mol

reactant: C=C=C(C)CC(=S)N(O)F
product: C=C1S/C(=N\O)CC1(C)F
barrier: 37 ± 2 kcal/mol
reaction energy: -84 ± 1 kcal/mol

reactant: C=C=C(C)CC(=S)N(O)F
product: C=C=C(C)CC(=S)N=O.F
barrier: 40 ± 2 kcal/mol
reaction energy: -16 ± 1 kcal/mol

reactant: C=C=C(C)CC(=S)N(O)F
product: C=C1CC(S)(N(O)F)C1=C
barrier: 49 ± 1 kcal/mol
reaction energy: -7 ± 1 kcal/mol


reactant: S=C(S)C#C[C@H]1C[C@@H]1Cl
product: S=C1C=C([C@H]2C[C@@H]2Cl)S1
barrier: 53 ± 2 kcal/mol
reaction energy: -14 ± 1 kcal/mol

reactant: S=C(S)C#C[C@H]1C[C@@H]1Cl
product: S=C(S)/C=C1\[C@H]2[C@@H](Cl)[C@@H]12
barrier: 87 ± 2 kcal/mol
reaction energy: +5 ± 1 kcal/mol

reactant: S=C(S)C#C[C@H]1C[C@@H]1Cl
product: S=C(S)C=C=C/C=C/Cl
barrier: 88 ± 2 kcal/mol
reaction energy: -13 ± 1 kcal/mol